Isomers by computed energy, kcal/mol (gas phase, no zero-point energy; best shapes found; machine-learned potential, ±0.6 kcal/mol)

| isomer | energy |
|---|---|
| CC(C)(O)C(C)(P)C=N | 0.0 |
| CC(N)C(=P)C(C)(C)O | 3.8 |
| CC(C)(O)[C@]1(P)C[C@H]1N | 14.1 |

| isomer | energy |
|---|---|
| O=C1C(O)=C(O)C1(O)Br | 0.0 |
| O=C1C(=O)[C@](O)(Br)[C@@H]1O | 7.8 |
| O=C1[C@@H](O)C(=O)[C@@]1(O)Br | 12.1 |
| O=C1[C@H]2O[C@@]2(O)[C@@]1(O)Br | 27.8 |